Calculated reaction energies (gas phase, electronic energies; reactants and products apart; closed-shell steps only; machine-learned potential)

**C=C(F)PC.OC1=C(F)CO1**
1. CP[C@](C)(F)[C@@]1(F)COC1=O; ΔE = -64 ± 1 kcal/mol  (addition)
2. CP[C@](C)(F)[C@]1(F)COC1=O; ΔE = -64 ± 1 kcal/mol  (addition)
3. C/P=C(\F)C[C@]1(O)OC[C@H]1F; ΔE = -43 ± 1 kcal/mol  (addition)
4. CP[C@](C)(F)[C@]1(O)OC=C1F; ΔE = -29 ± 1 kcal/mol  (addition)

---

**CN(S)[C@H](N)P1C[C@@]1(C)O**
1. CC(=O)CPC(N)N(C)S; ΔE = -15 ± 1 kcal/mol
2. CC(=O)P(C)C(N)N(C)S; ΔE = -17 ± 1 kcal/mol
3. CC1(O)CP1C=N.CNS; ΔE = 14 ± 1 kcal/mol
4. CN(S)/C(N)=P/C(C)(C)O; ΔE = -14 ± 1 kcal/mol
5. CC1=P(C(N)N(C)S)=C1.O; ΔE = 25 ± 1 kcal/mol  (loss of water)

---

**CC1C=COC1**
1. CC(C)=CC=O; ΔE = -5 ± 1 kcal/mol
2. CC/C=C\C=O; ΔE = -1 ± 1 kcal/mol
3. C[C-]1C=C[OH+]C1; ΔE = 75 ± 1 kcal/mol  (hydrogen shift)
4. C1OC[C@@H]2C[C@H]12; ΔE = 9 ± 1 kcal/mol
5. C=CC(C)C=O; ΔE = 1 ± 1 kcal/mol

---

**ClCC=C=C1N=CCS1**
1. S=CCN=C=C=CCCl; ΔE = 33 ± 1 kcal/mol
2. ClCC=C=C1[N-]CC=[S+]1; ΔE = 52 ± 2 kcal/mol  ([1,2] hydrogen shift)
3. SC/C=N\C#C/C=C/Cl; ΔE = 23 ± 1 kcal/mol
4. ClC/C=C\c1nccs1; ΔE = -34 ± 1 kcal/mol  ([1,5] hydrogen shift)
5. C=C=C=C1N=CCS1.Cl; ΔE = 22 ± 1 kcal/mol  (loss of hydrogen chloride)
6. ClCC=C=C1N[C]CS1; ΔE = 32 ± 1 kcal/mol  ([1,2] hydrogen shift)
7. Cl/C=C\C1=C2SCCN12; ΔE = 50 ± 1 kcal/mol
8. ClC/C=C1\C2=NC1CS2; ΔE = 74 ± 2 kcal/mol  (ring closure (ring of 4))